Isomers by computed energy, kJ/mol (gas phase, electronic energies; best shapes found; ±1.8 kJ/mol)

isomer,energy
C=C1SC1C=O,0
C=C1OCC1=S,37
C=C1SC12CO2,129
C#CC1(S)CO1,147
S=C1CC12CO2,183